Calculated reactions, lowest barriers found (gas phase, electronic energies; reactants and products apart; from a machine-learned potential, ±0.8 kcal/mol)

Start: N#CC1CO1.c1ccncc1
1. C1=C[C@@H]2C=N[C@H]1N=C2[C@H]1CO1; ΔE = 11.3 kcal/mol; barrier 39.5 kcal/mol
2. C1=C[C@@H]2N=C[C@H]1N=C2[C@H]1CO1; ΔE = 15.2 kcal/mol; barrier 40.1 kcal/mol
3. C(=NC1C=CC=CN1)=C1CO1; ΔE = 47.5 kcal/mol; barrier 55.0 kcal/mol
4. N#C[C@@H]1O[C@@H]1[C@@H]1C=CCC=N1; ΔE = 5.8 kcal/mol; barrier 65.3 kcal/mol
5. C(=NC1C=CN=CC1)=C1CO1; ΔE = 52.6 kcal/mol; barrier 70.3 kcal/mol
6. C(=NC1CC=CC=N1)=C1CO1; ΔE = 50.9 kcal/mol; barrier 72.8 kcal/mol

Start: C#CC1(C)CN=CSN1
1. C#CC(C)=N.C=NC=S; ΔE = 25.1 kcal/mol; barrier 43.8 kcal/mol
2. C=NC1C=C=C(C)NS1; ΔE = 22.6 kcal/mol; barrier 51.6 kcal/mol
3. CC12C=C[S+]([CH-]N=C1)N2; ΔE = 13.5 kcal/mol; barrier 60.1 kcal/mol